Calculated reaction energies (electronic energies, gas phase; products apart; closed-shell steps only)

reactant: CCC1=NCC(C)CC1
product: C=CC.C=NC(=C)CC
reaction energy: 48.1 ± 0.6 kcal/mol

reactant: CCC1=NCC(C)CC1
product: C/C=C1\CCC(C)CN1
reaction energy: 5.2 ± 0.6 kcal/mol

reactant: CCC1=NCC(C)CC1
product: C=CCCC(CC)N=C
reaction energy: 27.3 ± 0.6 kcal/mol

reactant: CCC1=NCC(C)CC1
product: C=C(C)CCC(=N)CC
reaction energy: 15.2 ± 0.6 kcal/mol

reactant: CCC1=NCC(C)CC1
product: C=C(CC)/N=C\C(C)C
reaction energy: 20.2 ± 0.6 kcal/mol

reactant: CCC1=NCC(C)CC1
product: C=N/C(=C\CCC)CC
reaction energy: 24.5 ± 0.6 kcal/mol


reactant: O=C(CCO)CCCl
product: C=C(O)CCCl.C=O
reaction energy: 31.5 ± 0.6 kcal/mol

reactant: O=C(CCO)CCCl
product: OC1(CCCl)CCO1
reaction energy: 14.2 ± 0.6 kcal/mol

reactant: O=C(CCO)CCCl
product: OC/C=C(\O)CCCl
reaction energy: 9.3 ± 0.6 kcal/mol

reactant: O=C(CCO)CCCl
product: C=CC(=O)CCCl.O
reaction energy: 14.1 ± 0.6 kcal/mol

reactant: O=C(CCO)CCCl
product: C=CC(=O)CCO.Cl
reaction energy: 17.8 ± 0.6 kcal/mol

reactant: O=C(CCO)CCCl
product: OCC/C(O)=C/CCl
reaction energy: 11.0 ± 0.6 kcal/mol

reactant: O=C(CCO)CCCl
product: O[C@H]1C[C@@]1(O)CCCl
reaction energy: 22.5 ± 0.6 kcal/mol

reactant: O=C(CCO)CCCl
product: C=O.CC(=O)CCCl
reaction energy: 20.2 ± 0.6 kcal/mol


reactant: C[C@]1(F)C=NS[C@@](C)(F)N1
product: CC1=NC(C)(F)C=NS1.F
reaction energy: 4.8 ± 0.7 kcal/mol

reactant: C[C@]1(F)C=NS[C@@](C)(F)N1
product: CC1=NC(C)(F)SN=C1.F
reaction energy: 8.6 ± 0.7 kcal/mol

reactant: C[C@]1(F)C=NS[C@@](C)(F)N1
product: C=C1C=NSC(C)(F)N1.F
reaction energy: 12.0 ± 0.7 kcal/mol

reactant: C[C@]1(F)C=NS[C@@](C)(F)N1
product: C=C1NC(C)(F)C=NS1.F
reaction energy: 16.1 ± 0.7 kcal/mol

reactant: C[C@]1(F)C=NS[C@@](C)(F)N1
product: C/C(F)=N/C(C)(F)/C=N\S
reaction energy: 15.8 ± 0.8 kcal/mol

reactant: C[C@]1(F)C=NS[C@@](C)(F)N1
product: C=C(F)NC(C)(F)CN=S
reaction energy: 38.4 ± 2.1 kcal/mol